Loss of ethanol: 10 computed examples (gas phase, electronic energies; products apart; closed-shell steps only; from a machine-learned potential, ±0.7 kcal/mol)

(barrier, reaction energy; kcal/mol)
C/C=C\COC(C)(O)OCC | C/C=C\COC(C)=O.CCO | 37.9 | -1.3
CCO/C(O)=C1/C=CCS1 | CCO.O=C=C1C=CCS1 | 43.2 | 20.2
CCOC(C)(O)C#CCCF | CC(=O)C#CCCF.CCO | 43.4 | 9.5
CC(O)[BH-]1[OH+]C1(C)O | CC1(O)BO1.CCO | 48.1 | 8.6
CCOC(NC)OC=O | C/N=C/OC=O.CCO | 63.4 | 18.3
C/C=C(\OCC)C(N)C#N | CC=C=C(N)C#N.CCO | 67.7 | 27.6
CCOC(CC)C(C)(C)C | C/C=C/C(C)(C)C.CCO | 68.7 | 15.6
CCOC(C)(O)C#CCCF | C=C(O)C#CCCF.CCO | 68.7 | 19.6
CCOC(C)(O)C#CCCF | CC(O)=C=C=CCF.CCO | 70.9 | 25.9
CCOC(C)=C=CO[SiH2]C | C=C=C=CO[SiH2]C.CCO | 82.3 | 29.6